Lowest calculated barriers found (gas phase, electronic energies; products apart; closed-shell steps only; machine-learned potential, ±0.017 eV)

reactant: N=C=C1CC1
product: C=C1CC1=N
barrier: 2.48 eV
reaction energy: 0.23 eV

reactant: N=C=C1CC1
product: N#CC1CC1
barrier: 2.98 eV
reaction energy: -1.60 eV

reactant: N=C=C1CC1
product: N#CC1=CC1.[H][H]
barrier: 3.54 eV
reaction energy: 1.14 eV

reactant: N=C=C1CC1
product: C1#CNCC1
barrier: 3.81 eV
reaction energy: 2.43 eV

reactant: N=C=C1CC1
product: NC1=C2CC12
barrier: 4.13 eV
reaction energy: 1.19 eV


reactant: C=C[SiH](C)N(C)OC
product: C=C[Si](C)(NC)OC
barrier: 1.91 eV
reaction energy: -3.32 eV

reactant: C=C[SiH](C)N(C)OC
product: C=C[SiH](OC)N(C)C
barrier: 2.08 eV
reaction energy: -2.55 eV

reactant: C=C[SiH](C)N(C)OC
product: C=C[SiH](C)N=C.CO
barrier: 2.45 eV
reaction energy: -0.72 eV

reactant: C=C[SiH](C)N(C)OC
product: C=C/[Si](C)=N\C.CO
barrier: 3.04 eV
reaction energy: 0.01 eV